Calculated barriers for different R in [R]CP(C)(C)=O (loss of fluoromethane) (electronic energies, gas phase; closed-shell steps only; lowest routes found; from a machine-learned potential, ±0.4 kcal/mol)

R = fluoro: CP(C)(=O)CF → C=[P+](C)[O-].CF

barrier, kcal/mol
C[Si](C)(C)CP(C)(C)=O → C=[P+](C)[O-].C[Si](C)(C)C: 94.9
CP(C)(=O)CBr → C=[P+](C)[O-].CBr: 95.0
CP(C)(C)=O → C.C=[P+](C)[O-]: 96.2
CP(C)(=O)CF → C=[P+](C)[O-].CF: 96.6
CP(C)(=O)CCl → C=[P+](C)[O-].CCl: 97.7
CP(C)(=O)CC1CCC1 → C=[P+](C)[O-].CC1CCC1: 100.1